Calculated reactions (gas phase, electronic energies; relative to separate molecules; closed-shell steps only)

From C=NCOCCl.CSC=C(F)F
→ C=NCC(SC)C(F)(F)OCCl: barrier 47.9 ± 0.8 kcal/mol
→ C=NCOCC(SC)C(F)(F)Cl: barrier 49.3 ± 0.9 kcal/mol

* * *

From CCCSC(C)OCC
→ C=CSCCC.CCO: barrier 66.6 ± 0.6 kcal/mol
→ CCC=S.CCOCC: barrier 70.7 ± 2.1 kcal/mol
→ C=C.CCOC(C)SC: barrier 90.8 ± 2.1 kcal/mol

* * *

From CC1CN2SC=C12.SC1NC[SiH2]1
→ C[C@@H]1CN2[SiH2][C@@H](S)NC[C@]12C=S: barrier 39.6 ± 0.8 kcal/mol